Calculated reaction energies (electronic energies, gas phase; products apart; closed-shell steps only; machine-learned potential)

CC([N:3](C)[S:2][CH3:1])=[C:4](C)C → C/C(=[N:3]\C)[CH:4](C)C.[CH2:1]=[S:2] (fragmentation): broken C1-H5, S2-N3; formed C4-H5; reaction energy 11.3 ± 0.6 kcal/mol

C1O[C@H:2]2C(=[NH:1])[C@@H]1[CH2:4][S:3]2 → C1O[CH:2]=C([NH2:1])C1[CH:4]=[S:3] (rearrangement): broken C2-S3, C4-H5; formed N1-H5; reaction energy 13.3 ± 0.6 kcal/mol

C1O[C@@H:3]2SC[C@H]1[C:2]2=[NH:1] → C1O[CH2:3]SCC1[C:2]#[N:1] (rearrangement): broken N1-H4, C2-C3; formed C3-H4; reaction energy -6.6 ± 0.6 kcal/mol

CC[C@H:1](C)[O:2][C@@H:3]1CC[C:4]2=C1C2 → C1C[CH:4]2CC2=[CH:3]1.CC[C:1](C)=[O:2] (fragmentation): broken C1-H5, O2-C3; formed C4-H5; reaction energy -9.3 ± 0.4 kcal/mol

CS[C@@:1]1(N=[O:2])[C@H](S)C[NH:4][NH:3]1 → CS/[C:1](=N/[OH:2])C(S)C[N:4]=[NH:3] (rearrangement): broken C1-N3, N4-H5; formed O2-H5; reaction energy -9.8 ± 0.7 kcal/mol

C[S:1][C@:2]1([N:3]=O)NNC[C@H]1S → C[S:1][N:3]([O-])[C:2]1=[NH+]NCC1S ([1,2] shift of a group): broken S1-C2; formed S1-N3; reaction energy -0.1 ± 0.7 kcal/mol

CS[C@:1]1(N=[O:2])NNC[C@H:3]1[SH:4] → CS/[C:1](=N\[OH:2])NNC[CH:3]=[S:4] (rearrangement): broken C1-C3, S4-H5; formed O2-H5; reaction energy -2.1 ± 0.7 kcal/mol

CC=C=[C:1]1C(=O)[CH:2]1N → CC=C=[C:1]=C([O-])[CH:2]=[NH2+] (ring opening): broken C1-C2; reaction energy -11.3 ± 2.1 kcal/mol

NC1C(=[C:2]=C[CH3:1])C1=[O:3] → NC1C([C:2]2=C[CH2:1]2)=C1[OH:3] (rearrangement): broken C1-H4; formed C1-C2, O3-H4; reaction energy 27.6 ± 0.7 kcal/mol

CC(/C(F)=C(/C)[NH2:2])=[CH2:1] → CC(=C(F)C(C)=[NH:2])[CH3:1] ([1,5] hydrogen shift): broken N2-H3; formed C1-H3; reaction energy -3.8 ± 0.6 kcal/mol

CC(/C(F)=C(\N)[CH3:2])=[CH2:1] → CC(=C(F)C(N)=[CH2:2])[CH3:1] ([1,5] hydrogen shift): broken C2-H3; formed C1-H3; reaction energy 0.6 ± 0.6 kcal/mol

C=C(C)/C(F)=C(/[CH3:1])[NH2:2] → C=C(C)[C-](F)C(=[CH2:1])[NH3+:2] ([1,3] hydrogen shift): broken C1-H3; formed N2-H3; reaction energy 59.4 ± 0.6 kcal/mol

C=[C:1](/C(F)=C(/C)[NH2:3])[CH3:2] → C=[C:1]=C(F)C(C)=[NH:3].[CH4:2] (loss of methane): broken C1-C2, N3-H4; formed C2-H4; reaction energy 32.4 ± 0.6 kcal/mol